Isomers by computed energy, eV (gas phase, no zero-point energy; best shapes found)

isomer,energy
CC1(C)N=CCC1=O,0.00
CC(C)=NCC=C=O,1.11 ± 0.02
CC1(C)C(=O)C2CN21,1.62 ± 0.02
CC(C)=[N+]1[CH-]C1C=O,3.41 ± 0.02

isomer,energy
NSC(=O)C(N)(N)Cl,0.00
NOC(=S)C(N)(N)Cl,1.69 ± 0.02
NOC(N)([S-])C(=[NH2+])Cl,2.83 ± 0.02

isomer,energy
C=CC(=O)C=S,0.00
[O-]C1=C[S+]=CC1,0.17 ± 0.09
[O-]C1=CC[S+]=C1,0.50 ± 0.09
OC1=CCS[C]1,0.88 ± 0.09
[O-]c1cc[sH+]c1,1.09 ± 0.09
O=C1[C@H]2CS[C@@H]12,1.09 ± 0.09

isomer,energy
CC1=CC[C@@H]2CO[C@H]1C2=P,0.00
C=C/C(C)=C1\OCC=C1P,0.36 ± 0.03
CC1=C2OCC(CC1)C2=P,1.59 ± 0.03
CC1=CCC2COC1=C2P,1.94 ± 0.03
CC1=C2OC[C@@H](C=C1)[C@@H]2P,2.16 ± 0.03

isomer,energy
N#Cc1ccc(CC(=O)OO)cc1,0.00
N#CC1=CCC2(C=C1)CC(=O)OO2,1.02 ± 0.04
N#CC1=C[C@@H]2OOC(=O)C[C@H]2C=C1,1.35 ± 0.04

isomer,energy
CC1(C)[C@@H]2C[C@@H]2C[C@@H]1C=O,0.00
C=CCCC(C=O)C(=C)C,0.48 ± 0.02
CC(C)=C(C=O)CC1CC1,0.52 ± 0.02
C=C(C)C(C=O)CC1CC1,0.72 ± 0.02
CC1(C)C(C=O)CC12CC2,0.78 ± 0.02
C[C@@H]1C[C@@]1(C=O)CC1CC1,0.89 ± 0.02

isomer,energy
C=N/C(C)=C/S,0.00
C/N=C(/C)C=S,0.05 ± 0.02
CC1=NCC1S,0.07 ± 0.02
C[C@@]12NC[C@@H]1S2,0.31 ± 0.02
CC1=CCN1S,0.90 ± 0.02

isomer,energy
C[C@@]12CC[C@@H](C[SiH2]1)C2,0.00
C=C1CCC(C)C[SiH2]1,0.34 ± 0.02
CCC1(C)CC=C[SiH2]1,0.52 ± 0.02
CC1=CCC(C[SiH3])C1,0.62 ± 0.02

isomer,energy
CCCC(N)(S)C(=N)Cl,0.00
CCC[C@@]1(N)S[C@@]1(N)Cl,0.03 ± 0.03
CCCC([NH3+])([S-])C(=N)Cl,0.69 ± 0.03
CCCC(N)(S)/C=N\Cl,1.34 ± 0.03

isomer,energy
CC1CC(=O)NO1,0.00
C[C@@H]1C[C@@]2(NO2)O1,1.64 ± 0.02
CC1C=C(NO)O1,1.98 ± 0.02